Ring opening: 10 computed examples (electronic energies, gas phase; closed-shell steps only)

reaction energy, barrier in kcal/mol
- C=NC1N=C=C(C)O1 → C=NC=[N+]=C=C(C)[O-]: -29.4 ± 0.6, 1.2 ± 0.6
- CC1(N)CC(N)=C1F → C=C(N)/C(F)=C(\C)N: -9.8 ± 0.6, 27.9 ± 0.6
- COC1C=NC1=O → CO/C=C/N=C=O: -23.3 ± 0.5, 21.3 ± 0.5
- O=C=NC1=CC1 → C=C[C]N=C=O: +16.9 ± 2.0, 32.1 ± 0.5
- COC1=C=NC(Cl)=CC1 → C=C/C(Cl)=N\C#COC: +1.2 ± 0.6, 32.8 ± 0.6
- C=C(C=S)C1NO1 → C=C(C=S)/C=[NH+]/[O-]: -10.6 ± 0.5, 44.4 ± 2.1
- CO[C@]1(O)C(=O)[C@H]1N → CO/C(O)=C(\[O-])C=[NH2+]: -18.5 ± 0.6, 13.1 ± 0.6
- C[SiH2][C@]1(N)C#[N+][CH-][C@@]1(C)O → C[SiH2]C(N)=C=N/C=C(/C)O: -49.7 ± 2.1, 5.6 ± 2.1
- CC[C@H]1C=N[C@]1(C)CC → CC/C=C\N=C(\C)CC: -6.7 ± 0.6, 39.8 ± 0.6
- CSC(=O)[C@H]1C=C[C@@]1(N)SC → CSC(=O)/C=C\C=C(/N)SC: -17.3 ± 0.8, 22.9 ± 0.8